Lowest calculated barriers found (gas phase, electronic energies; relative to separate molecules)

reaction, barrier, reaction energy (kcal/mol)
CC#COCl.N=C=C=CN=N>>CC(=C=O)NC(Cl)=C=CN=N,5.7 ± 2.1,-90.1 ± 0.8
COCC1(C=O)C=N1>>COCC(C#N)C=O,41.1 ± 2.1,-36.3 ± 0.6
COCC1(C=O)C=N1>>[C-]#[N+]C(C=O)COC,41.8 ± 0.6,-14.9 ± 0.6
COCC1(C=O)C=N1>>[C-]#[N+]/C(=C\O)COC,43.7 ± 0.6,-12.9 ± 0.6
COCC1(C=O)C=N1>>C#[N+]/C(=C/[O-])COC,46.8 ± 2.1,+6.3 ± 0.6
COCC1(C=O)C=N1>>C[OH+]CC1(C=O)[C-]=N1,47.3 ± 0.6,+47.0 ± 0.6